Isomers, calculated energies in kJ/mol (electronic energies, gas phase; best shapes found; machine-learned potential, ±3 kJ/mol)

| isomer | energy |
|---|---|
| C=C1N=CSC(F)=C1C | 0 |
| C=C(C(F)=S)C1=NCC1 | 99 |
| C=NC(=C)C(=C)C(F)=S | 102 |
| C=NC1=C(C(F)=S)CC1 | 102 |
| C#[N+][C-](C)C(=C)C(F)=S | 199 |
| C=C1/C(=C(/F)[S-])C[N+]1=C | 227 |
| C=C=NCSC(F)=C=C | 241 |
| C=C1C2=NCSC1(F)C2 | 276 |

---

| isomer | energy |
|---|---|
| C[C@H]1C=C[C@@]2(C)O[C@@H]12 | 0 |
| CC1=C[C@@H](C)[C@H]2O[C@@H]12 | 6 |
| CC1=C[C@@H]2O[C@H]1[C@H]2C | 95 |